Substituent effects on [R][SiH2]Cl with methyl vinyl ether, computed (gas phase, electronic energies; reactants and products apart; closed-shell steps only; lowest routes found; machine-learned potential, ±0.6 kcal/mol)

R = chloro: C=COC.Cl[SiH2]Cl → C=C.CO[SiH](Cl)Cl

R,barrier / kcal/mol,reaction energy / kcal/mol
chloro,48.4,-38.6
methoxymethyl,55.5,-36.6
cyclobutyl,50.8,-37.0
isopropenyl,49.6,-37.1
amino,47.3,-37.0
bromo,48.0,-38.2